Calculated reactions, lowest barriers found (gas phase, electronic energies; relative to separate molecules; products apart, ions in contact; closed-shell steps only; from a machine-learned potential)

Reactant: C#CC(=C=C)C(=C)Br
Product: C#CC(C#C)=C(C)Br
Barrier: 49.9 ± 0.6 kcal/mol
Reaction energy: -1.4 ± 0.6 kcal/mol

Reactant: C#CC(=C=C)C(=C)Br
Product: C#CBr.C=C=C=C=C
Barrier: 83.5 ± 0.6 kcal/mol
Reaction energy: 51.0 ± 0.6 kcal/mol

Reactant: CCO[C@@H](C)N(C)[C@@H](N)OF
Product: CCO[C@@H](C)N(C)[C@H](F)ON
Barrier: 30.8 ± 0.9 kcal/mol
Reaction energy: -39.1 ± 0.8 kcal/mol

Reactant: CCO[C@@H](C)N(C)[C@@H](N)OF
Product: CCOC(C)N(C)C=N.OF
Barrier: 31.3 ± 0.8 kcal/mol
Reaction energy: 12.1 ± 0.8 kcal/mol

Reactant: CCO[C@@H](C)N(C)[C@@H](N)OF
Product: C=CN(C)C(N)OF.CCO
Barrier: 62.6 ± 0.8 kcal/mol
Reaction energy: 18.0 ± 0.8 kcal/mol

Reactant: CO[C@@H](C)[C@H](P)[SiH2]C
Product: C=CC(P)[SiH2]C.CO
Barrier: 68.2 ± 0.6 kcal/mol
Reaction energy: 18.5 ± 0.6 kcal/mol

Reactant: CO[C@@H](C)[C@H](P)[SiH2]C
Product: COC(C)C=P.C[SiH3]
Barrier: 73.0 ± 0.6 kcal/mol
Reaction energy: 31.0 ± 0.6 kcal/mol

Reactant: CO[C@@H](C)[C@H](P)[SiH2]C
Product: CO[C@@H](C)[Si@H](C)CP
Barrier: 96.6 ± 0.6 kcal/mol
Reaction energy: -3.4 ± 0.6 kcal/mol

Reactant: NNC1=NC(=O)C(=S)S1
Product: NNC(=S)/N=C1/OC1=S
Barrier: 56.8 ± 0.6 kcal/mol
Reaction energy: 50.5 ± 0.6 kcal/mol

Reactant: NNC1=NC(=O)C(=S)S1
Product: N#CNN.[O+]#CC(=S)[S-]
Barrier: 57.8 ± 0.6 kcal/mol
Reaction energy: 57.0 ± 0.7 kcal/mol

Reactant: C=C(Br)C(O)F.NOC(F)C=S
Product: C=C(Br)[C@@H](F)O[C@@H](S)[C@H](F)ON
Barrier: 33.0 ± 0.8 kcal/mol
Reaction energy: -14.1 ± 0.8 kcal/mol

Reactant: C=C(Br)C(O)F.NOC(F)C=S
Product: C[C@@](Br)(C(=S)[C@H](F)ON)[C@H](O)F
Barrier: 80.0 ± 0.8 kcal/mol
Reaction energy: -25.9 ± 0.8 kcal/mol

Reactant: CC1(COS)CC1
Product: CC1(C[OH+][S-])CC1
Barrier: 48.6 ± 0.5 kcal/mol
Reaction energy: 31.1 ± 0.5 kcal/mol

Reactant: CC1(COS)CC1
Product: C[C@@]1(CO)C[C@@H]1S
Barrier: 88.4 ± 2.1 kcal/mol
Reaction energy: -18.8 ± 0.5 kcal/mol

Reactant: C=CBOC.N[C@@H]1C[C@@H]1NF
Product: COBCCN(F)[C@H]1C[C@H]1N
Barrier: 72.2 ± 0.8 kcal/mol
Reaction energy: -19.4 ± 0.8 kcal/mol

Reactant: C=CC(C)(Cl)C(=S)C(C)C
Product: CC1=CCSC1(Cl)C(C)C
Barrier: 33.1 ± 0.8 kcal/mol
Reaction energy: -20.5 ± 0.7 kcal/mol

Reactant: C=CC(C)(Cl)C(=S)C(C)C
Product: C=CC(=C)C(=S)C(C)C.Cl
Barrier: 50.2 ± 0.7 kcal/mol
Reaction energy: 15.9 ± 0.7 kcal/mol

Reactant: C=CC(C)(Cl)C(=S)C(C)C
Product: C#C.C/C(Cl)=C(/S)C(C)C
Barrier: 68.0 ± 0.7 kcal/mol
Reaction energy: 40.6 ± 0.7 kcal/mol

Reactant: C=CC(C)(Cl)C(=S)C(C)C
Product: CC(C)=C1SCCC1(C)Cl
Barrier: 68.8 ± 2.1 kcal/mol
Reaction energy: -20.2 ± 0.7 kcal/mol

Reactant: C=CC(C)(Cl)C(=S)C(C)C
Product: C[C@@H]1C[C@H](C)C(=S)[C@]1(C)Cl
Barrier: 91.9 ± 0.7 kcal/mol
Reaction energy: -22.6 ± 0.7 kcal/mol

Reactant: C#CCC(O)=[OH+]
Product: C#CCC#[O+].O
Barrier: 54.1 ± 0.2 kcal/mol
Reaction energy: 20.6 ± 0.2 kcal/mol

Reactant: C#CCC(O)=[OH+]
Product: C#CCC(=O)[OH2+]
Barrier: 54.1 ± 0.2 kcal/mol
Reaction energy: 22.2 ± 0.2 kcal/mol

Reactant: C=CP(C)Cl.CPC1(S)CC1
Product: CC(P(C)Cl)P(C)C1(S)CC1
Barrier: 40.1 ± 0.8 kcal/mol
Reaction energy: -29.5 ± 0.8 kcal/mol

Reactant: C=CP(C)Cl.CPC1(S)CC1
Product: CPC1(SCCP(C)Cl)CC1
Barrier: 45.4 ± 0.8 kcal/mol
Reaction energy: -24.9 ± 0.8 kcal/mol

Reactant: C=CCC[C@@]1(N)C[C@H]1C
Product: C=CCCC(N)/C=C/C
Barrier: 66.5 ± 0.7 kcal/mol
Reaction energy: -6.0 ± 0.6 kcal/mol

Reactant: C=CCC[C@@]1(N)C[C@H]1C
Product: C=CCCC1([NH3+])C[C-]1C
Barrier: 74.1 ± 0.6 kcal/mol
Reaction energy: 73.2 ± 0.6 kcal/mol

Reactant: CC1CC(O)=C(CN)[SiH2]1
Product: C=C1[SiH2]C(C)CC1=O.N
Barrier: 27.0 ± 0.6 kcal/mol
Reaction energy: 13.9 ± 0.6 kcal/mol

Reactant: CC1CC(O)=C(CN)[SiH2]1
Product: C[C@@H]1CC(=O)[C@@H](CN)[SiH2]1
Barrier: 69.6 ± 0.6 kcal/mol
Reaction energy: 0.5 ± 0.6 kcal/mol

Reactant: CC1CC(O)=C(CN)[SiH2]1
Product: NC[C@@H]1[SiH2][C@H]2C[C@]1(O)C2
Barrier: 87.0 ± 2.1 kcal/mol
Reaction energy: 21.2 ± 0.6 kcal/mol

Reactant: CC1CC(O)=C(CN)[SiH2]1
Product: CC(C)[SiH2]C(=C=O)CN
Barrier: 90.5 ± 0.6 kcal/mol
Reaction energy: 11.3 ± 0.6 kcal/mol

Reactant: CC1CC(O)=C(CN)[SiH2]1
Product: CC/C=C(/O)C(=[SiH2])CN
Barrier: 106.4 ± 0.7 kcal/mol
Reaction energy: 46.2 ± 0.6 kcal/mol